Addition, calculated barrier and reaction energy (electronic energies, gas phase; relative to separate molecules; closed-shell steps only; ±0.8 kcal/mol)

(barrier, reaction energy; kcal/mol)
- O=C1CNC1F.SCC1=CS1 → F[C@H]1NC=C1O[C@]1(CS)CS1: 29.4, -32.0
- CC(=O)OCC(=O)F.[CH2-][S+](C)C → [CH2-][S+](C)CC(O)(F)COC(C)=O: 82.5, -5.4
- CC(=O)OCC(=O)F.[CH2-][S+](C)C → C[S+](C)CC(C)([O-])OCC(=O)F: 9.0, -9.6
- C/N=C/CCl.COC(=N)OC → C=NC(CCl)C(N)(OC)OC: 45.3, -6.9
- CCSBr.N#CC#CNS → N=C=C=C(CCSBr)NS: 82.6, -11.7
- BCC(=O)CF.CCC#CPO → BCC(CF)OC(=C=CC)PO: 51.6, +1.8